Easiest reactions found, calculated (electronic energies, gas phase; reactants and products apart; closed-shell steps only; from a machine-learned potential)

CC(C)(C)C#CCCN
  C=C=CC(C)(C)C.C=N   energy change 24.9 ± 0.7 kcal/mol, barrier 52.5 ± 0.6 kcal/mol
  C=N.CC#CC(C)(C)C   energy change 21.8 ± 0.6 kcal/mol, barrier 77.6 ± 2.1 kcal/mol
  CC(C)(C)/C=C1\CCN1   energy change -2.6 ± 0.6 kcal/mol, barrier 79.0 ± 0.6 kcal/mol
  CC1(C)C/C1=C/CCN   energy change 7.6 ± 0.6 kcal/mol, barrier 88.2 ± 2.1 kcal/mol
  CC(C)CC#CCCN   energy change 1.1 ± 0.6 kcal/mol, barrier 120.4 ± 0.6 kcal/mol

C=CC(C)(C=O)C(=C)C
  C=C1C[C@H](C)[C@@]1(C)C=O   energy change 0.3 ± 0.4 kcal/mol, barrier 60.4 ± 0.4 kcal/mol
  C=C[C@]1(C)C(=C)C[C@@H]1O   energy change 12.5 ± 0.4 kcal/mol, barrier 60.6 ± 0.4 kcal/mol
  C[C@]1(C=O)[C@@H]2CC[C@@]21C   energy change 6.6 ± 0.4 kcal/mol, barrier 61.6 ± 0.4 kcal/mol
  C#CC.C=C/C(C)=C\O   energy change 37.9 ± 0.4 kcal/mol, barrier 64.3 ± 0.4 kcal/mol
  C/C=C(\C)C=O.C=C=C   energy change 28.3 ± 0.4 kcal/mol, barrier 65.5 ± 0.4 kcal/mol
  C#CC.C/C=C(\C)C=O   energy change 26.9 ± 0.4 kcal/mol, barrier 67.5 ± 0.4 kcal/mol
  C=C/C(C)=C\O.C=C=C   energy change 39.3 ± 0.4 kcal/mol, barrier 67.8 ± 0.4 kcal/mol
  C=CC(=C)C(=C)C.C=O   energy change 25.9 ± 0.4 kcal/mol, barrier 75.2 ± 0.5 kcal/mol  (loss of formaldehyde)
  C=CC1(C)COCC1=C   energy change 1.9 ± 0.4 kcal/mol, barrier 78.0 ± 2.0 kcal/mol

O=C=C1SC[C@H]2O[C@@H]12
  O=C=C1CC(=O)CS1   energy change -23.9 ± 0.6 kcal/mol, barrier 43.8 ± 2.1 kcal/mol
  O=C=C1SCC1C=O   energy change 0.1 ± 0.6 kcal/mol, barrier 63.8 ± 2.1 kcal/mol
  O=C=C1SC=CC1O   energy change -13.1 ± 0.6 kcal/mol, barrier 64.0 ± 0.6 kcal/mol
  O=C=C1SCCC1=O   energy change -31.0 ± 0.6 kcal/mol, barrier 67.9 ± 2.1 kcal/mol

NC(O)C/C=C(\O)F
  N.O=CC/C=C(\O)F   energy change 13.9 ± 0.6 kcal/mol, barrier 49.3 ± 0.6 kcal/mol  (loss of ammonia)
  F.NC(O)CC=C=O   energy change 13.5 ± 0.6 kcal/mol, barrier 54.2 ± 0.6 kcal/mol  (loss of hydrogen fluoride)
  N=CC/C=C(\O)F.O   energy change 19.2 ± 0.6 kcal/mol, barrier 62.9 ± 0.6 kcal/mol  (loss of water)
  C=CC(O)F.N=CO   energy change 17.2 ± 0.6 kcal/mol, barrier 65.5 ± 0.6 kcal/mol

CC(C)(F)CN.CO/C=C(/C)O
  COCC(C)(O)NCC(C)(C)F   energy change -17.0 ± 0.8 kcal/mol, barrier 53.2 ± 0.8 kcal/mol  (addition)

CC1=C=CC(SF)OC1
  C#CC(=C)C.O=CSF   energy change -3.1 ± 0.6 kcal/mol, barrier 28.2 ± 0.6 kcal/mol  (retro-[4+2] cycloaddition)
  C=O.CC#C/C=C/SF   energy change 2.7 ± 0.6 kcal/mol, barrier 29.2 ± 0.6 kcal/mol  (retro-[4+2] cycloaddition)

OC/C(O)=C\S.S=NCCl
  OCC(O)(C=S)N(S)CCl   energy change -35.1 ± 2.1 kcal/mol, barrier 8.4 ± 2.1 kcal/mol  (addition)

C#COCP(C)C
  C=C1OCP1(=C)C   energy change 1.6 ± 0.5 kcal/mol, barrier 59.7 ± 2.1 kcal/mol
  C#COP(C)CC   energy change -18.3 ± 0.5 kcal/mol, barrier 66.7 ± 0.5 kcal/mol